Calculated reactions, lowest barriers found (gas phase, electronic energies; relative to separate molecules; machine-learned potential, ±3 kJ/mol)

Reactant: C#N.C=CC(=O)CO
Product: OCC1=CCN=CO1
Barrier: 121 kJ/mol
Reaction energy: -51 kJ/mol

Reactant: C#N.C=CC(=O)CO
Product: N#CC/C=C(\O)CO
Barrier: 149 kJ/mol
Reaction energy: -79 kJ/mol

Reactant: C#N.C=CC(=O)CO
Product: C=CC(=O)COC=N
Barrier: 241 kJ/mol
Reaction energy: -36 kJ/mol

Reactant: C#N.C=CC(=O)CO
Product: C/C=C(/CO)OC#N
Barrier: 254 kJ/mol
Reaction energy: 8 kJ/mol

Reactant: BO.CC(=O)/C=C/C(F)F
Product: C/C(=C/CC(F)F)OBO
Barrier: 48 kJ/mol
Reaction energy: -228 kJ/mol

Reactant: BO.CC(=O)/C=C/C(F)F
Product: BOC(/C=C(/C)O)C(F)F
Barrier: 134 kJ/mol
Reaction energy: -30 kJ/mol

Reactant: BO.CC(=O)/C=C/C(F)F
Product: BOC(C)(O)/C=C/C(F)F
Barrier: 157 kJ/mol
Reaction energy: -21 kJ/mol

Reactant: BO.CC(=O)/C=C/C(F)F
Product: C/C(O)=C/C(BO)C(F)F
Barrier: 174 kJ/mol
Reaction energy: -111 kJ/mol